Computed barriers and reaction energies (gas phase, no zero-point energy; closed-shell steps only; from a machine-learned potential, ±0.4 kcal/mol)

CO[C@H:1]1[CH2:2]CC[C@H](C)[C@@H:3]1C → CO/[CH:1]=[C:3](\C)C(C)CC[CH3:2] (rearrangement): broken C1–C2, C3–H4; formed C2–H4; barrier 123.4 kcal/mol; energy change 19.2 kcal/mol